Computed reactions and barriers (electronic energies, gas phase; reactants and products apart; closed-shell steps only)

reactant: C[C@:1]12C[C@@:2]1(N)[CH2:3][N:4]2[OH:5]
product: C[C:1]1=[N:4][CH:3]=[C:2](N)C1.[OH2:5]
bonds: broken C1–C2, C3–H6, N4–O5; formed O5–H6
barrier: 26.7 ± 0.6 kcal/mol
reaction energy: -59.1 ± 0.6 kcal/mol

reactant: C[C@]12C[C@@]1(N)[CH2:1][N:2]2[OH:3]
product: C[C@]12C[C@@]1(N)[CH:1]=[N:2]2.[OH2:3]
bonds: broken C1–H4, N2–O3; formed O3–H4
barrier: 70.5 ± 0.6 kcal/mol
reaction energy: -10.3 ± 0.6 kcal/mol

reactant: C[C@@]12N(O)C[C@:2]1([NH2:3])[CH2:1]2
product: CC1([CH3:1])N(O)C[C:2]1=[NH:3]
bonds: broken C1–C2, N3–H4; formed C1–H4
barrier: 84.1 ± 0.6 kcal/mol
reaction energy: -14.7 ± 0.6 kcal/mol

reactant: C[C@@]12C[C@:1]1([NH2:2])[CH2:3]N2O
product: CC1(N(O)[CH3:3])C[C:1]1=[NH:2]
bonds: broken C1–C3, N2–H4; formed C3–H4
barrier: 100.4 ± 0.6 kcal/mol
reaction energy: +6.5 ± 0.6 kcal/mol

reactant: CO[CH:1](C)[CH:2](Br)[Br:3]
product: CO/[C:1](C)=[CH:2]\Br.[BrH:3]
bonds: broken C1–H4, C2–Br3; formed Br3–H4
barrier: 57.0 ± 0.5 kcal/mol
reaction energy: +16.6 ± 0.5 kcal/mol

reactant: CO[CH:1](C)[CH:2](Br)[Br:3]
product: CO/[C:1](C)=[CH:2]/Br.[BrH:3]
bonds: broken C1–H4, C2–Br3; formed Br3–H4
barrier: 57.9 ± 0.5 kcal/mol
reaction energy: +17.2 ± 0.5 kcal/mol

reactant: CO[CH:1]([CH3:2])[CH:3](Br)[Br:4]
product: CO[C@H:1]([C@@H:3](Br)[CH3:2])[Br:4]
bonds: broken C1–C2, C3–Br4; formed C1–Br4, C2–C3
barrier: 68.3 ± 0.6 kcal/mol
reaction energy: -6.8 ± 0.5 kcal/mol

reactant: C[O:1][CH:2](C(Br)Br)[CH3:3]
product: BrC(Br)[CH:2]=[CH2:3].C[OH:1]
bonds: broken O1–C2, C3–H4; formed O1–H4
barrier: 70.5 ± 0.5 kcal/mol
reaction energy: +19.0 ± 0.5 kcal/mol

reactant: BrC(Br)[CH:2](O[CH3:1])[CH3:3]
product: BrC(Br)[CH-:2][O+]=[CH2:1].[CH4:3]
bonds: broken C1–H4, C2–C3; formed C3–H4
barrier: 94.1 ± 0.6 kcal/mol
reaction energy: +65.0 ± 0.5 kcal/mol

reactant: C[B:1](C(F)=S)[O:2][CH:3](Cl)[OH:4]
product: C[B:1](C(F)=S)[OH:4].Cl[CH:3]=[O:2]
bonds: broken B1–O2, C3–O4; formed B1–O4
barrier: 25.4 ± 0.6 kcal/mol
reaction energy: +1.4 ± 0.6 kcal/mol

reactant: CB(O[CH:1]([OH:2])[Cl:3])C(F)=S
product: CB(O[CH:1]=[O:2])C(F)=S.[ClH:3]
bonds: broken C1–Cl3, O2–H4; formed Cl3–H4
barrier: 30.3 ± 0.6 kcal/mol
reaction energy: +2.6 ± 0.6 kcal/mol

reactant: CB(OC(Cl)[OH:1])[C:2](F)=[S:3]
product: CB1O[C@@H](Cl)[O:1][C@@:2]1(F)[SH:3]
bonds: broken O1–H4; formed O1–C2, S3–H4
barrier: 37.0 ± 0.6 kcal/mol
reaction energy: -5.1 ± 0.7 kcal/mol

reactant: C1[C@H]2O[C@H:4]([Cl:5])[C@@:2]2([NH2:1])[O:3]1
product: C1[C@H]2O[C@H:4]([C:2]2=[NH:1])[O:3]1.[ClH:5]
bonds: broken N1–H6, C2–O3, C4–Cl5; formed O3–C4, Cl5–H6
barrier: 49.0 ± 0.6 kcal/mol
reaction energy: +16.0 ± 0.6 kcal/mol

reactant: Cl[C@H]1O[C@@H]2C[O:3][C@:2]12[NH2:1]
product: Cl[C@H]1O[C@H](C[OH:3])[C:2]1=[NH:1]
bonds: broken N1–H4, C2–O3; formed O3–H4
barrier: 49.9 ± 0.6 kcal/mol
reaction energy: -7.5 ± 0.6 kcal/mol

reactant: Cl[C@H:3]1O[C@@H]2CO[C@@:2]21[NH2:1]
product: Cl[CH2:3]OC1CO[C:2]1=[NH:1]
bonds: broken N1–H4, C2–C3; formed C3–H4
barrier: 58.4 ± 0.6 kcal/mol
reaction energy: -11.5 ± 0.6 kcal/mol

reactant: Cl[C@H]1O[C@@H:3]2CO[C@:2]12[NH2:1]
product: ClC1O[CH2:3]CO[C:2]1=[NH:1]
bonds: broken N1–H4, C2–C3; formed C3–H4
barrier: 77.7 ± 0.6 kcal/mol
reaction energy: -25.7 ± 0.6 kcal/mol

reactant: C/[CH:1]=N/[N:2]1C[CH:3]1[CH3:4]
product: C[CH2:1]/N=[N:2]/C[CH:3]=[CH2:4]
bonds: broken N2–C3, C4–H5; formed C1–H5
barrier: 44.8 ± 0.5 kcal/mol
reaction energy: -5.1 ± 0.5 kcal/mol

reactant: C/C=N/[N:1]1C[CH:2]1[CH3:3]
product: C/C=N/[NH:1]C[CH:2]=[CH2:3]
bonds: broken N1–C2, C3–H4; formed N1–H4
barrier: 60.0 ± 0.5 kcal/mol
reaction energy: -6.0 ± 0.5 kcal/mol

reactant: CC1CN1/[N:2]=C/[CH3:1]
product: CC1CN1[NH:2]C=[CH2:1]
bonds: broken C1–H3; formed N2–H3
barrier: 70.9 ± 0.5 kcal/mol
reaction energy: +10.3 ± 0.5 kcal/mol

reactant: C[CH:3]1C[N:2]1/N=C/[CH3:1]
product: C[CH2:3]C/[N:2]=N/C=[CH2:1]
bonds: broken C1–H4, N2–C3; formed C3–H4
barrier: 86.0 ± 0.5 kcal/mol
reaction energy: -8.2 ± 0.5 kcal/mol

reactant: C1CO[CH:2]=[CH:1]C1.C[C@H]1[CH2:3][Si@@H:4]1S
product: C[C@H]1[CH2:3][C@H:2]2OCCC[C@H:1]2[Si@@H:4]1S
bonds: broken C3–Si4; formed C1–Si4, C2–C3
barrier: 35.0 ± 0.8 kcal/mol
reaction energy: -54.8 ± 0.8 kcal/mol

reactant: C1CO[CH:2]=[CH:1]C1.C[C@H]1C[Si@@H:3]1S
product: C[C@H]1C[Si@@:3]1(S)[C@@H:1]1CCCO[CH2:2]1
bonds: broken Si3–H4; formed C1–Si3, C2–H4
barrier: 45.9 ± 0.8 kcal/mol
reaction energy: -26.9 ± 0.8 kcal/mol

reactant: C1=CO[CH2:1]CC1.C[C@H]1[CH2:2][Si@@H:3]1S
product: CC([CH3:2])[Si@@H:3](S)[C@H:1]1CCC=CO1
bonds: broken C1–H4, C2–Si3; formed C1–Si3, H4–C2
barrier: 55.4 ± 0.8 kcal/mol
reaction energy: -39.0 ± 0.8 kcal/mol

reactant: CN1CC[C:1]([CH3:2])([F:3])COC1
product: CN1CC[C:1](=[CH2:2])COC1.[FH:3]
bonds: broken C1–F3, C2–H4; formed F3–H4
barrier: 55.9 ± 0.7 kcal/mol
reaction energy: +16.6 ± 0.7 kcal/mol

reactant: CN1CC[C:1](C)([F:2])[CH2:3]OC1
product: CN1CC[C:1](C)=[CH:3]OC1.[FH:2]
bonds: broken C1–F2, C3–H4; formed F2–H4
barrier: 57.5 ± 0.7 kcal/mol
reaction energy: +10.7 ± 0.7 kcal/mol

reactant: CN1COC[C:2](C)([F:3])[CH2:1]C1
product: CN1COC[C:2](C)=[CH:1]C1.[FH:3]
bonds: broken C1–H4, C2–F3; formed F3–H4
barrier: 58.6 ± 0.7 kcal/mol
reaction energy: +14.3 ± 0.7 kcal/mol

reactant: C=N/[C:3](F)=C\[NH2:4].CN1ON=C1[CH:2]=[CH2:1]
product: C=N[C@@:3](F)(C=[NH:4])[C@@H:2](C1=NON1C)[CH3:1]
bonds: broken N4–H5; formed C1–H5, C2–C3
barrier: 32.5 ± 0.9 kcal/mol
reaction energy: -22.7 ± 0.9 kcal/mol

reactant: O[C:3]1([OH:4])CCSSC(=[O:1])[O:2]1
product: O[C:3](CCSSC([OH:1])=[O:2])=[O:4]
bonds: broken O2–C3, O4–H5; formed O1–H5
barrier: 16.2 ± 0.7 kcal/mol
reaction energy: -17.5 ± 0.7 kcal/mol

reactant: O=C1O[C:1]([OH:2])([OH:3])CCSS1
product: O=C1O[C:1](=[O:2])CCSS1.[OH2:3]
bonds: broken C1–O3, O2–H4; formed O3–H4
barrier: 43.8 ± 0.7 kcal/mol
reaction energy: +5.2 ± 0.7 kcal/mol

reactant: CC(=O)C(=O)[C:1]#C[OH:2]
product: CC(=O)C(=O)[CH:1]=C=[O:2]
bonds: broken O2–H3; formed C1–H3
barrier: 23.5 ± 0.3 kcal/mol
reaction energy: -41.3 ± 0.3 kcal/mol

reactant: CC(=O)C(C#C[OH:2])=[O:1]
product: CC(=O)C(=C=C=[O:2])[OH:1]
bonds: broken O2–H3; formed O1–H3
barrier: 36.8 ± 0.3 kcal/mol
reaction energy: -20.8 ± 0.3 kcal/mol

reactant: O=[C:2]([CH3:1])[C:3](=O)C#[C:4]O
product: O=[C:2]=[CH2:1].O=[C:3]=C=[CH:4]O
bonds: broken C1–H5, C2–C3; formed C4–H5
barrier: 61.0 ± 0.3 kcal/mol
reaction energy: +10.0 ± 0.4 kcal/mol

reactant: CC(=O)[C:1](C#[C:3]O)=[O:2]
product: CC(=O)[C:1]#C[C:3](O)=[O:2]
bonds: broken C1–O2; formed O2–C3
barrier: 67.6 ± 0.3 kcal/mol
reaction energy: -23.9 ± 0.3 kcal/mol

reactant: O=C(C#CO)C([CH3:1])=[O:2]
product: O=C(C#CO)C(=[CH2:1])[OH:2]
bonds: broken C1–H3; formed O2–H3
barrier: 71.7 ± 0.3 kcal/mol
reaction energy: +2.9 ± 0.3 kcal/mol

reactant: C=C[C@H](C=O)[O:1][C@H:2](OCC)[NH2:3]
product: C=CC(C=O)[OH:1].CCO[CH:2]=[NH:3]
bonds: broken O1–C2, N3–H4; formed O1–H4
barrier: 47.6 ± 0.8 kcal/mol
reaction energy: +8.7 ± 0.8 kcal/mol

reactant: N[C@]12C[CH2:1][C@H:2](C1)[S:3]C2
product: NC1(C[SH:3])C[CH:1]=[CH:2]C1
bonds: broken C1–H4, C2–S3; formed S3–H4
barrier: 66.6 ± 2.1 kcal/mol
reaction energy: +14.8 ± 0.6 kcal/mol

reactant: N[C@]12CC[C@H:1]([CH2:2]1)[S:3]C2
product: NC1(C[SH:3])CC[CH:1]=[CH:2]1
bonds: broken C1–S3, C2–H4; formed S3–H4
barrier: 72.3 ± 2.1 kcal/mol
reaction energy: +13.8 ± 0.6 kcal/mol

reactant: C1C[C@:2]2([NH2:1])CS[C@H]1[CH2:3]2
product: C1C[C-:2]2CSC1[CH2:3][NH2+:1]2
bonds: broken C2–C3; formed N1–C3
barrier: 81.2 ± 2.1 kcal/mol
reaction energy: +61.9 ± 0.6 kcal/mol

reactant: C1C[C@:2]2([NH2:1])CS[C@H]1[CH2:3]2
product: C1C[C:2](=[NH:1])CSC1[CH3:3]
bonds: broken N1–H4, C2–C3; formed C3–H4
barrier: 93.5 ± 0.6 kcal/mol
reaction energy: +4.4 ± 0.6 kcal/mol

reactant: C1C[C@@:2]2([NH2:1])C[C@@H]1S[CH2:3]2
product: C1C[C:2](=[NH:1])CC1S[CH3:3]
bonds: broken N1–H4, C2–C3; formed C3–H4
barrier: 94.5 ± 0.6 kcal/mol
reaction energy: +9.8 ± 0.6 kcal/mol

reactant: C1S[C@H]2C[C@:2]1([NH2:1])[CH2:3]C2
product: C1SC(C[CH3:3])C[C:2]1=[NH:1]
bonds: broken N1–H4, C2–C3; formed C3–H4
barrier: 95.2 ± 0.6 kcal/mol
reaction energy: +6.9 ± 0.6 kcal/mol